Calculated reactions, lowest barriers found (gas phase, no zero-point energy; reactants and products apart; closed-shell steps only; from a machine-learned potential)

CC[C@@]1(F)OCO[C@H](C)O1
- C=O.CC=O.CCC(=O)F: barrier 42 ± 1 kcal/mol, energy change 26 ± 1 kcal/mol
- C/C=C1/OCOC(C)O1.F: barrier 51 ± 1 kcal/mol, energy change 24 ± 1 kcal/mol  (loss of hydrogen fluoride)

O=COC(P)C=C=S
- O=COC(=S)/C=C/P: barrier 29 ± 1 kcal/mol, energy change -8 ± 1 kcal/mol  ([3,3] sigmatropic shift)
- O=CO.P=CC=C=S: barrier 38 ± 1 kcal/mol, energy change 6 ± 1 kcal/mol  (loss of formic acid)
- O=CO.PC=C=C=S: barrier 41 ± 1 kcal/mol, energy change 20 ± 1 kcal/mol  (loss of formic acid)
- O=C=O.P/C=C/C=S: barrier 48 ± 1 kcal/mol, energy change -27 ± 1 kcal/mol  (loss of carbon dioxide)

O=[N+]([O-])/C=C\C(F)F.[CH2-][S+](C)C
- C=S(C)(C)=O.O=N/C=C\C(F)F: barrier 58 ± 2 kcal/mol, energy change -4 ± 1 kcal/mol  (substitution at oxygen)

BC(=C)CCC.SC#CCOCl
- BC(CCC)CC(=C=S)COCl: barrier 12 ± 1 kcal/mol, energy change -36 ± 1 kcal/mol  (addition)

FCNS
- C=NS.F: barrier 52 ± 1 kcal/mol, energy change 14 ± 1 kcal/mol  (loss of hydrogen fluoride)
- C=N.FS: barrier 76 ± 1 kcal/mol, energy change 34 ± 1 kcal/mol

O[C@@H]1O[C@H]2SC[C@@H]1S2
- O=C[C@@H]1CS[C@H](O)S1: barrier 46 ± 1 kcal/mol, energy change 3 ± 1 kcal/mol
- O[C@H]1C=CS[C@@H](S)O1: barrier 75 ± 1 kcal/mol, energy change 15 ± 1 kcal/mol
- C1=C2CSC(O1)S2.O: barrier 76 ± 1 kcal/mol, energy change 69 ± 1 kcal/mol  (loss of water)
- O=C1O[C@H]2SC[C@@H]1S2.[H][H]: barrier 89 ± 1 kcal/mol, energy change 17 ± 1 kcal/mol  (loss of hydrogen)

BOC1=C(C(C)(N)F)OCC1
- BOC1=C(C(C)=N)OCC1.F: barrier 39 ± 1 kcal/mol, energy change 12 ± 1 kcal/mol  (loss of hydrogen fluoride)
- BOC1=COCC1.CC(=N)F: barrier 96 ± 1 kcal/mol, energy change 19 ± 1 kcal/mol

C/C=C(\N)C(C)(C)N(O)CO
- CCC(N)=C(C)C.O=NCO: barrier 44 ± 1 kcal/mol, energy change 25 ± 1 kcal/mol
- C=C(C)/C(N)=C/C.OCNO: barrier 76 ± 1 kcal/mol, energy change 17 ± 1 kcal/mol